Computed reactions, easiest found (gas phase, electronic energies; reactants and products apart; closed-shell steps only)

**NC1=C(O)C1N.NCC(O)CP**

| product | barrier (kJ/mol) | reaction energy (kJ/mol) | kind |
|---|---|---|---|
| NC[C@@H](O)CPC1(O)[C@@H](N)[C@@H]1N | 151 ± 4 | -200 ± 4 | addition |


**CCC/N=C(\C)CCC**

| product | barrier (kJ/mol) | reaction energy (kJ/mol) | kind |
|---|---|---|---|
| C=C.C=NC(C)CCC | 262 ± 3 | +125 ± 3 | loss of ethylene |
| C=NC(=C)CCC.CC | 335 ± 3 | +104 ± 3 | loss of ethane |


**C/C(CS)=C(/C=C\O)CO**

| product | barrier (kJ/mol) | reaction energy (kJ/mol) | kind |
|---|---|---|---|
| C=C(C)/C(=C\C(O)S)CO | 203 ± 3 | +29 ± 3 | [1,5] shift of a group |
| C[C@@]1([C@H](/C=C\O)CO)CS1 | 235 ± 3 | -7 ± 3 |  |
| C=C(C)C(=C=CO)CO.S | 237 ± 3 | +149 ± 3 | loss of hydrogen sulfide |
| CC(=C/S)/C(=C\CO)CO | 246 ± 3 | +28 ± 3 | [1,5] hydrogen shift |
| C=C(C)/C(=C/C(O)S)CO | 254 ± 9 | +23 ± 3 | [1,5] shift of a group |
| CC1=C(CO)C(CO)SC1 | 272 ± 3 | -61 ± 3 |  |
| C=C(/C=C\O)C(=C)CS.O | 277 ± 3 | +66 ± 3 | loss of water |
| C/C(CS)=C1\COC(O)C1 | 294 ± 3 | -51 ± 3 |  |


**C=C1SNC(=O)C1O**

| product | barrier (kJ/mol) | reaction energy (kJ/mol) | kind |
|---|---|---|---|
| C=C1SN=C(O)C1O | 209 ± 2 | +25 ± 2 | [1,3] hydrogen shift |
| N=C1OCC(=S)C1O | 289 ± 9 | +28 ± 2 | [3,3] sigmatropic shift |
| C=C1SNC(O)=C1O | 331 ± 2 | +61 ± 2 | [1,3] hydrogen shift |
| C[C@@]12SN1C(=O)[C@H]2O | 355 ± 2 | +132 ± 2 |  |